Computed reactions, easiest found (gas phase, no zero-point energy; products apart; machine-learned potential)

reaction, reaction energy, barrier (kJ/mol)
C[C@](N)(N=O)[C@@]1(C)CN1>>C/C(N)=N/O.CC1=NC1  23 ± 3  145 ± 3
C[C@](N)(N=O)[C@@]1(C)CN1>>C=C(N)C1(C)CN1.N=O  120 ± 3  196 ± 3
C[C@](N)(N=O)[C@@]1(C)CN1>>CC(=N)/[N+]([O-])=C(\C)CN  -69 ± 3  229 ± 3
C[C@](N)(N=O)[C@@]1(C)CN1>>C[C@]1([C@]2(N)CN2O)CN1  43 ± 3  280 ± 3
C[C@](N)(N=O)[C@@]1(C)CN1>>C/N=C(/C)C(C)(N)N=O  -19 ± 3  286 ± 3
C[C@](N)(N=O)[C@@]1(C)CN1>>C[C@@H](N)[C@@]1(C)CN1N=O  28 ± 3  325 ± 9
C[C@](N)(N=O)[C@@]1(C)CN1>>C[C@@H]1CN1[C@@](C)(N)N=O  26 ± 3  384 ± 3